Lowest calculated barriers found (gas phase, electronic energies; products apart; closed-shell steps only; machine-learned potential)

From COC(=O)N(Cl)C1C=C1C

| product | barrier (kcal/mol) | reaction energy (kcal/mol) |
|---|---|---|
| CO/C(=N\Cl)OC1(C)C=C1 | 36.1 ± 0.7 | 20.6 ± 0.7 |
| CO/C(=N\Cl)OC1C=C1C | 37.3 ± 0.7 | 17.4 ± 0.7 |
| COC(=O)N1C(C)=CC1Cl | 44.2 ± 0.7 | -46.5 ± 0.7 |
| CC#C/C=N/C(=O)OC.Cl | 45.1 ± 0.7 | -24.6 ± 0.7 |

---

From O=C=C(O)/C(O)=N/P

| product | barrier (kcal/mol) | reaction energy (kcal/mol) |
|---|---|---|
| O=C=C([O-])/C(O)=[NH+]/P | 20.1 ± 0.6 | 16.7 ± 0.6 |

---

From CO[C@@]12[C@@H](C[C@@H]1C)C[C@H]2Cl

| product | barrier (kcal/mol) | reaction energy (kcal/mol) |
|---|---|---|
| C=CCC(Cl)/C(=C\C)OC | 64.4 ± 2.1 | -8.7 ± 0.7 |
| C=C[C@@]1(OC)[C@@H](C)C[C@H]1Cl | 100.1 ± 0.7 | -4.7 ± 0.7 |